Computed reactions, easiest found (gas phase, electronic energies; reactants and products apart; machine-learned potential)

Reactions of CP(O)CO.O=C(S)CCO

| product | barrier (kcal/mol) | reaction energy (kcal/mol) | kind |
|---|---|---|---|
| CP(CO)OC(O)(S)CCO | 44.7 ± 0.8 | 0.4 ± 0.8 | addition |

* * *

Reactions of CCOC(O)C(C)(C)F

| product | barrier (kcal/mol) | reaction energy (kcal/mol) | kind |
|---|---|---|---|
| CC(C)(F)C=O.CCO | 44.2 ± 0.6 | 15.8 ± 0.6 | loss of ethanol |
| C=C(C)C(O)OCC.F | 60.6 ± 0.6 | 18.7 ± 0.6 | loss of hydrogen fluoride |
| CCOC(O)=C(C)C.F | 67.3 ± 0.6 | 17.1 ± 0.6 | loss of hydrogen fluoride |
| CCOC(F)C(C)(C)O | 69.1 ± 0.6 | -1.3 ± 0.6 |  |
| C=C.CC(C)(F)C(O)O | 71.2 ± 0.6 | 17.4 ± 0.6 | loss of ethylene |
| CC(C)F.CCOC=O | 89.4 ± 0.6 | 2.6 ± 0.6 |  |

* * *

Reactions of C=C(C)CC(S)CC

| product | barrier (kcal/mol) | reaction energy (kcal/mol) | kind |
|---|---|---|---|
| CCC1CC(C)(C)S1 | 48.9 ± 2.1 | -5.7 ± 0.6 |  |
| CC[C@@H]1C[C@H](C)CS1 | 63.6 ± 2.1 | -17.6 ± 0.6 |  |
| C=C(C)C.CCC=S | 78.6 ± 0.6 | 21.9 ± 0.6 |  |
| C=C(C)CC=S.CC | 79.1 ± 0.6 | 22.9 ± 0.6 | loss of ethane |
| CC1(C)CCC(S)C1 | 95.7 ± 0.6 | -14.2 ± 0.6 |  |

* * *

Reactions of N[C@@]1(N=O)C[C@H]1F

| product | barrier (kcal/mol) | reaction energy (kcal/mol) | kind |
|---|---|---|---|
| NC1=NOCC1F | 27.1 ± 2.1 | -36.2 ± 0.5 | [1,3] shift of a group |
| C=C(F)C(N)N=O | 49.4 ± 0.5 | -4.0 ± 0.5 |  |
| CC(F)C(=N)N=O | 50.6 ± 2.1 | -11.0 ± 2.1 |  |

* * *

Reactions of C#CC(CC)(CBN)N=C

| product | barrier (kcal/mol) | reaction energy (kcal/mol) | kind |
|---|---|---|---|
| C#N.C=C=C(CC)CBN | 41.0 ± 0.7 | -0.6 ± 0.7 | loss of hydrogen cyanide |
| C=NC1(CC)CB(N)C1=C | 47.9 ± 0.7 | -15.5 ± 0.7 |  |
| C#C/C(CBN)=N\C.C=C | 55.2 ± 0.7 | 21.7 ± 0.7 | loss of ethylene |
| C=C.C=C=C(CBN)N=C | 58.5 ± 0.7 | 22.8 ± 0.7 | loss of ethylene |
| C=NC1(CC)CBNC1=C | 70.7 ± 0.7 | -27.9 ± 0.7 |  |
| C#CC1(CC)CBNN1C | 99.5 ± 0.7 | 15.7 ± 0.7 |  |

* * *

Reactions of CC1(F)C=CCN1S

| product | barrier (kcal/mol) | reaction energy (kcal/mol) | kind |
|---|---|---|---|
| CC1=[N+]([S-])CC=C1.F | 23.5 ± 0.6 | 5.2 ± 0.6 | loss of hydrogen fluoride |
| C=CC(F)/C(C)=N/S | 58.8 ± 0.6 | 12.5 ± 0.6 |  |
| C.Fc1cccn1S | 78.3 ± 0.6 | 17.6 ± 0.6 | loss of methane |